Calculated reaction energies (gas phase, no zero-point energy; products apart; from a machine-learned potential, ±3 kJ/mol)

Reactant: C[Si](C)(C)CC(O)(O)F
Product: C=C(O)O.C[Si](C)(C)F
Reaction energy: -48 kJ/mol

Reactant: C[Si](C)(C)CC(O)(O)F
Product: C[Si](C)(C)CC(=O)O.F
Reaction energy: -16 kJ/mol

Reactant: C[Si](C)(C)CC(O)(O)F
Product: C[Si](C)(C)CC(=O)F.O
Reaction energy: 7 kJ/mol

Reactant: C[Si](C)(C)CC(O)(O)F
Product: C=C(O)F.C[Si](C)(C)O
Reaction energy: 20 kJ/mol

Reactant: C[Si](C)(C)CC(O)(O)F
Product: C[Si](C)(C)/C=C(/O)F.O
Reaction energy: 105 kJ/mol

---

Reactant: C/C(=C/N)C(=S)CCC=O
Product: C/C(C=N)=C(/S)CCC=O
Reaction energy: 40 kJ/mol

---

Reactant: CC1CC(C(F)=S)=C1F
Product: C=C(C(F)=S)/C(F)=C/C
Reaction energy: -13 kJ/mol

Reactant: CC1CC(C(F)=S)=C1F
Product: C=C(C(F)=S)/C(F)=C\C
Reaction energy: -7 kJ/mol

Reactant: CC1CC(C(F)=S)=C1F
Product: CC1=C(F)/C(=C(/F)S)C1
Reaction energy: 52 kJ/mol

Reactant: CC1CC(C(F)=S)=C1F
Product: F/C(S)=C1\C[C@H]2C[C@@]12F
Reaction energy: 104 kJ/mol